Lowest calculated barriers found (gas phase, no zero-point energy; products apart; closed-shell steps only)

reaction, reaction energy, barrier (kJ/mol)
C#CCCC(=O)NC(C)=O>>C#CCCC(=O)/N=C(\C)O,54 ± 3,179 ± 3
C#CCCC(=O)NC(C)=O>>C=C1CCC(=O)N=C(C)O1,-15 ± 3,354 ± 3
C#CCCC(=O)NC(C)=O>>CC(=O)NC1(O)C=C=CC1,210 ± 9,368 ± 3
CN(C)C(=O)CS(C)(=O)=O>>CN(C)/C(O)=C\S(C)(=O)=O,103 ± 3,226 ± 3
CN(C)C(=O)CS(C)(=O)=O>>CN(C)/C(O)=C/S(C)(=O)=O,51 ± 3,231 ± 3
CN(C)C(=O)CS(C)(=O)=O>>CN(C)C(=O)C=S(C)(=O)O,167 ± 3,260 ± 3
CN(C)C(=O)CS(C)(=O)=O>>C=S(=O)(O)CC(=O)N(C)C,181 ± 3,272 ± 3
CN(C)C(=O)CS(C)(=O)=O>>C=S(C)(=O)OC(=O)N(C)C,183 ± 3,294 ± 3
CN(C)C(=O)CS(C)(=O)=O>>CN1CS(C)(=O)(O)CC1=O,198 ± 3,325 ± 3
CN(C)C(=O)CS(C)(=O)=O>>C=NC.CS(=O)(=O)CC=O,170 ± 3,378 ± 3
CN(C)C(=O)CS(C)(=O)=O>>C.CN(C)C(=O)C=S(=O)=O,169 ± 3,393 ± 9
C=CCC(=O)Cc1ccco1>>C=CC/C(O)=C\c1ccco1,29 ± 2,269 ± 2
C=CCC(=O)Cc1ccco1>>C1=CC(Cc2ccco2)OC1,17 ± 2,290 ± 9
C=CCC(=O)Cc1ccco1>>C=C1CC(=O)C[C@H]2C=C[C@H]1O2,215 ± 2,321 ± 2
C=CCC(=O)Cc1ccco1>>C=CCC(=O)/C=C1/C=CCO1,41 ± 2,383 ± 2